Isomers, calculated energies in kcal/mol (electronic energies, gas phase; best shapes found; ±0.6 kcal/mol)

C=C=C1CC[SiH](O)C1=C  0.0
C=C1CC2=C1CC[SiH2]O2  4.7
C=C[C@]12C[C@H]1[SiH2]OC2=C  7.2
C=C=C1CC[SiH2]OC1=C  13.1
C=C=C(C=C)CC[SiH]=O  27.4
C#CC(=C=C)CC[SiH2]O  36.2
C#CO[SiH2]CCC#CC  53.3